Computed reactions, easiest found (gas phase, electronic energies; reactants and products apart; closed-shell steps only)

From CC1C=C(Cl)OC1

| product | barrier (kJ/mol) | reaction energy (kJ/mol) |
|---|---|---|
| C[C@@H]1C[C@@H]1C(=O)Cl | 209 ± 2 | -32 ± 2 |
| C[C@@H]1C[C@H]1C(=O)Cl | 216 ± 2 | -36 ± 2 |
| CC/C=C\C(=O)Cl | 272 ± 2 | -48 ± 2 |
| CC1[CH-][O+]=C(Cl)C1 | 290 ± 2 | 189 ± 9 |
| CC1=C[C-](Cl)[OH+]C1 | 359 ± 2 | 292 ± 2 |

From CN(C)C(=C=O)C1CCP1

| product | barrier (kJ/mol) | reaction energy (kJ/mol) |
|---|---|---|
| C=C.CN(C)C(=C=O)C=P | 262 ± 9 | 102 ± 3 |
| C=CC(=C=O)N(C)C.C=P | 280 ± 9 | 114 ± 3 |

From C=C=Cc1ccco1.[CH]N=O

| product | barrier (kJ/mol) | reaction energy (kJ/mol) |
|---|---|---|
| C=C1ON=CC1c1ccco1 | 65 ± 3 | -238 ± 3 |
| C=C=C[C@@]12C=NO[C@@H]1C=CO2 | 77 ± 3 | -111 ± 3 |
| C#CC(c1ccco1)[N+](=C)[O-] | 166 ± 3 | -46 ± 3 |
| C#N.C=C=CC1=C[C@@H]2O[C@@H]2O1 | 215 ± 9 | -102 ± 3 |

From C=C=C1CC[O+]1[BH-]1CC1(C)PC

| product | barrier (kJ/mol) | reaction energy (kJ/mol) |
|---|---|---|
| C=C(C)PC.C=C=C1CCBO1 | 164 ± 4 | -228 ± 4 |

From CCC(C=O)SN

| product | barrier (kJ/mol) | reaction energy (kJ/mol) |
|---|---|---|
| CC/C=C/O.N=S | 178 ± 2 | 204 ± 9 |
| CCC(=S)C=O.N | 202 ± 2 | 32 ± 2 |
| CC[C@@H]1SN[C@@H]1O | 207 ± 2 | 45 ± 2 |
| CC/C(=C/O)SN | 294 ± 2 | 18 ± 2 |

From COC1=C([O-])N=[NH+]C1

| product | barrier (kJ/mol) | reaction energy (kJ/mol) |
|---|---|---|
| COC1C=[NH+]N=C1[O-] | 81 ± 9 | -58 ± 9 |
| C=C(OC)C(=O)N=N | 95 ± 9 | -37 ± 9 |
| COC1CN=NC1=O | 230 ± 9 | -89 ± 9 |

From CCN1CCCSC1

| product | barrier (kJ/mol) | reaction energy (kJ/mol) |
|---|---|---|
| CCCN(C=S)CC | 324 ± 9 | -19 ± 2 |

From CCOC1C=CC(NO)=N1

| product | barrier (kJ/mol) | reaction energy (kJ/mol) |
|---|---|---|
| CCOC1C=NC(NO)=C1 | 171 ± 3 | 45 ± 3 |
| CCOc1ccc(NO)[nH]1 | 186 ± 3 | -31 ± 3 |
| CC=O.ONC1=NC=CC1 | 220 ± 3 | 29 ± 3 |
| ONC1=C[C@@H]2CCO[C@@H]2N1 | 291 ± 3 | -36 ± 3 |
| CCO.O/N=C1/C=CC=N1 | 330 ± 3 | 28 ± 3 |

From C=C[C@@H](O)[C@@H](C)[SiH3]

| product | barrier (kJ/mol) | reaction energy (kJ/mol) |
|---|---|---|
| C/C=C/O.C=C[SiH3] | 234 ± 2 | 90 ± 2 |
| C/C=C\O.CC=[SiH2] | 275 ± 2 | 165 ± 2 |
| C=C/C=C(\C)[SiH3].O | 277 ± 2 | 32 ± 2 |
| C[C@@H]1[SiH2][C@H](C)[C@@H]1O | 278 ± 2 | -23 ± 2 |
| C[C@@H]1O[C@H]1[C@@H](C)[SiH3] | 290 ± 2 | 33 ± 2 |
| C=C=CC(C)[SiH3].O | 334 ± 2 | 97 ± 2 |
| C=CC=O.CC[SiH3] | 358 ± 2 | 48 ± 2 |

From O=C1C(Cl)=CC2SN12

| product | barrier (kJ/mol) | reaction energy (kJ/mol) |
|---|---|---|
| O=C1N=C(S)C=C1Cl | 184 ± 9 | -80 ± 2 |
| [O-]C1=N[SH+]C=C=C1Cl | 413 ± 3 | 250 ± 2 |
| O=C1C(Cl)=C[S+]2[CH-]N12 | 468 ± 9 | 254 ± 2 |

From C=C([O-])c1ccccc1

| product | barrier (kJ/mol) | reaction energy (kJ/mol) |
|---|---|---|
| CC(=O)c1[c-]cccc1 | 183 ± 2 | 104 ± 2 |
| [O-]C1=C2C=CC=CC2C1 | 202 ± 2 | 126 ± 2 |
| [CH-]=C(O)c1ccccc1 | 246 ± 2 | 160 ± 2 |
| [O-]C1=C2C=CC(C=C2)C1 | 370 ± 2 | 268 ± 2 |
| [O-]/C=C\c1ccccc1 | 434 ± 2 | -32 ± 2 |
| O=C1CC2C=C[CH-]C1=C2 | 452 ± 3 | 341 ± 2 |

From CC(=C=O)C(S)NO

| product | barrier (kJ/mol) | reaction energy (kJ/mol) |
|---|---|---|
| C[C@@H](C(=O)O)[C@@H]1NS1 | 170 ± 2 | -197 ± 2 |
| C[C@@H]1C(=O)ON[C@@H]1S | 209 ± 2 | -122 ± 2 |
| CC#CO.ONC=S | 212 ± 2 | 179 ± 2 |
| CC(=C=O)C(O)NS | 222 ± 3 | -105 ± 2 |
| CC(=C=O)C(=N)S.O | 254 ± 2 | -139 ± 2 |